Easiest reactions found, calculated (gas phase, electronic energies; reactants and products apart; closed-shell steps only; from a machine-learned potential)

Reactions of C=C=NOCCC(=C)F

| product | barrier (kcal/mol) | reaction energy (kcal/mol) | kind |
|---|---|---|---|
| C=C(F)CC=O.CC#N | 21 ± 1 | -55 ± 1 |  |

Reactions of O=C1[C@H]2C[C@@](F)(Cl)N12

| product | barrier (kcal/mol) | reaction energy (kcal/mol) | kind |
|---|---|---|---|
| FC1(Cl)CC=N1.[C-]#[O+] | 23 ± 1 | -17 ± 1 | retro-[2+1] cycloaddition |
| O=C1N=C(Cl)CC1F | 34 ± 1 | -48 ± 1 |  |
| O=C1[C@@H]2N[C@](F)(Cl)[C@H]12 | 95 ± 1 | +6 ± 1 |  |

Reactions of C=C1NCCN1/C=C(/C)N

| product | barrier (kcal/mol) | reaction energy (kcal/mol) | kind |
|---|---|---|---|
| CC1=NCCN1/C=C(/C)N | 60 ± 1 | -11 ± 1 | [1,3] hydrogen shift |
| C=C=NCCN/C=C(/C)N | 74 ± 1 | +25 ± 1 |  |
| CC1=CN2CCNC2CN1 | 75 ± 2 | -4 ± 1 |  |
| C=C1NCCN1CC(C)=N | 81 ± 1 | 0 ± 1 |  |
| C=CNCC/N=C\C(C)=N | 82 ± 1 | +20 ± 1 |  |

Reactions of CB(P)OC=S.O=C1CCC1O

| product | barrier (kcal/mol) | reaction energy (kcal/mol) | kind |
|---|---|---|---|
| CB(P)OCSOC1=CCC1O | 48 ± 1 | +15 ± 1 | addition |

Reactions of ClCC#CCC1CCNN1

| product | barrier (kcal/mol) | reaction energy (kcal/mol) | kind |
|---|---|---|---|
| C=C=C=CC1CCNN1.Cl | 60 ± 1 | +22 ± 1 | loss of hydrogen chloride |

Reactions of C[C@H]1C[C@@H](O)[C@](C)(F)N1O

| product | barrier (kcal/mol) | reaction energy (kcal/mol) | kind |
|---|---|---|---|
| CC1=N[C@@](C)(F)[C@H](O)C1.O | 72 ± 1 | -27 ± 1 | loss of water |
| C=C(F)[C@H](O)C[C@H](C)NO | 73 ± 1 | +24 ± 1 |  |
| C[C@@H](F)N(O)[C@@H](C)CC=O | 91 ± 1 | +13 ± 1 |  |
| CO.C[C@H]1C[C@@H](O)C(F)=N1 | 102 ± 1 | -6 ± 1 | loss of methanol |

Reactions of CC(C)(F)C#N.CNC(N)=S

| product | barrier (kcal/mol) | reaction energy (kcal/mol) | kind |
|---|---|---|---|
| C/N=C(\N)SC(=N)C(C)(C)F | 15 ± 1 | +2 ± 1 | addition |
| CN(C(=N)C(C)(C)F)C(N)=S | 58 ± 1 | -5 ± 1 | addition |
| C[NH2+][C@](N)([S-])C[C@@](C)(F)C#N | 72 ± 1 | +22 ± 1 | addition |

Reactions of CC[C@H]1CCS[C@H]1C

| product | barrier (kcal/mol) | reaction energy (kcal/mol) | kind |
|---|---|---|---|
| C=CC(CC)CCS | 70 ± 1 | +21 ± 1 |  |
| CCC(CC)CC=S | 76 ± 2 | +18 ± 1 |  |
| CCC1CCSCC1 | 95 ± 1 | -1 ± 1 |  |

Reactions of C#C[C@H]1O[C@@H]1C.OC1(P)C=CC1

| product | barrier (kcal/mol) | reaction energy (kcal/mol) | kind |
|---|---|---|---|
| C=C([C@H]1O[C@@H]1C)[C@H]1C=C[C@]1(O)P | 31 ± 1 | -43 ± 1 | addition |
| C[C@H]1OC1=C=C[C@@H]1C[C@@](O)(P)C1 | 32 ± 1 | -25 ± 1 | addition |

Reactions of CC1=C[C@H](C=O)S[C@@H]1F

| product | barrier (kcal/mol) | reaction energy (kcal/mol) | kind |
|---|---|---|---|
| C[C@@]1(C=O)C=CS[C@@H]1F | 56 ± 1 | +3 ± 1 | [1,3] shift of a group |
| CC(/C=C\SC=O)=C\F | 59 ± 2 | +14 ± 1 |  |
| CC1=C/C(=C\O)SC1F | 66 ± 1 | +5 ± 1 | [1,3] hydrogen shift |
| C/C(=C/C=C=O)C(F)S | 68 ± 2 | +18 ± 1 |  |

Reactions of C=C(CC#N)NCC

| product | barrier (kcal/mol) | reaction energy (kcal/mol) | kind |
|---|---|---|---|
| C=C.CC(=N)CC#N | 60 ± 1 | +19 ± 1 | loss of ethylene |
| CC/N=C(/C)CC#N | 65 ± 1 | 0 ± 1 | [1,3] hydrogen shift |
| C=C=N.C=C=NCC | 72 ± 1 | +56 ± 1 |  |
| CCNC1=CC=NC1 | 81 ± 2 | 0 ± 1 |  |
| C#CNCC.C=C=N | 89 ± 1 | +71 ± 1 |  |
| C=C=NCC.CC#N | 91 ± 1 | +28 ± 1 |  |
| C=C1CC(=N)C(C)N1 | 97 ± 1 | 0 ± 1 |  |

Reactions of CC(C)[C@H](C)[C@H](F)CO

| product | barrier (kcal/mol) | reaction energy (kcal/mol) | kind |
|---|---|---|---|
| C/C(=C\CO)C(C)C.F | 57 ± 1 | +14 ± 1 | loss of hydrogen fluoride |
| C=C(F)C(C)C(C)C.O | 78 ± 1 | +10 ± 1 | loss of water |